Calculated barriers for different R in [R]CC(N)(O)C(C)(C)C (loss of water) (gas phase, electronic energies; products apart; lowest routes found; machine-learned potential, ±3 kJ/mol)

R = cyanomethyl: CC(C)(C)C(N)(O)CCC#N → CC(C)(C)C(=N)CCC#N.O

R,barrier relative to R = H / kJ/mol,reaction energy / kJ/mol
cyanomethyl,0,41
amino,9,54
2-hydroxyethyl,5,42
H,0,46
acetyl,0,62
(R = H: 219 kJ/mol)